Lowest calculated barriers found (gas phase, no zero-point energy; relative to the pair in contact; products in contact; machine-learned potential, ±0.8 kcal/mol)

{"reactant": "C=C/C=C/C=O.[N-]=[N+]=[N-]", "reactions_kcal_mol": [{"product": "C=C[C@@H]1[N-]N=N[C@H]1C=O", "barrier": 16, "reaction_energy": 0, "type": "[3+2] cycloaddition"}]}

{"reactant": "NCOc1ccccc1.[O-]O", "reactions_kcal_mol": [{"product": "OO.[NH-]COc1ccccc1", "barrier": 2, "reaction_energy": 0, "type": "hydrogen transfer between molecules"}, {"product": "NCOO.[O-]c1ccccc1", "barrier": 26, "reaction_energy": -26, "type": "substitution at carbon"}]}